Computed reactions and barriers (gas phase, no zero-point energy; reactants and products apart; closed-shell steps only)

reactant: C=[C:1](C(N)=[S:4])[N:2]=[NH:3]
product: C=[C:1]=C(N)[SH:4].[N:2]#[N:3]
bonds: broken C1-N2, N3-H5; formed S4-H5
barrier: 0.98 ± 0.02 eV
reaction energy: -0.89 ± 0.02 eV

reactant: NC(=S)C(N=[NH:2])=[CH2:1]
product: NC(=S)C1=N[NH:2][CH2:1]1
bonds: formed C1-N2
barrier: 1.79 ± 0.02 eV
reaction energy: 0.09 ± 0.02 eV

reactant: NC(=S)C(N=[NH:2])=[CH2:1]
product: N/C([S-])=C(\[N+]#[N:2])[CH3:1]
bonds: broken N2-H3; formed C1-H3
barrier: 1.85 ± 0.02 eV
reaction energy: -0.52 ± 0.02 eV

reactant: C=[C:1](N=[NH:2])[C:3](=S)[NH2:4]
product: C=[C:1]=N[NH2:2].S=[C:3]=[NH:4]
bonds: broken C1-C3, N4-H5; formed N2-H5
barrier: 2.96 ± 0.02 eV
reaction energy: 1.09 ± 0.02 eV

reactant: CC(F)(F)[C:1]#[N:2].CC1(C)C(=[CH2:3])[NH:4]1
product: CC(F)(F)/[CH:1]=[N:2]/[CH2:3]C1=[N:4]C1(C)C
bonds: broken N4-H5; formed C1-H5, N2-C3
barrier: 1.62 ± 0.04 eV
reaction energy: -0.51 ± 0.04 eV

reactant: C=C1C(C)(C)[NH:3]1.CC(F)(F)[C:1]#[N:2]
product: C=C1C(C)(C)[N:3]1[C:1](C(C)(F)F)=[NH:2]
bonds: broken N3-H4; formed C1-N3, N2-H4
barrier: 1.95 ± 0.04 eV
reaction energy: -0.78 ± 0.04 eV

reactant: CC(F)(F)[C:1]#[N:2].CC1(C)NC1=[CH2:3]
product: CC1(C)N/C1=[CH:3]\[C:1](C(C)(F)F)=[NH:2]
bonds: broken C3-H4; formed C1-C3, N2-H4
barrier: 2.59 ± 0.04 eV
reaction energy: -0.89 ± 0.04 eV

reactant: CC1(C)N[C:5]1=[CH2:4].C[C:1](F)(C#[N:3])[F:2]
product: CC1(C)N[C:5]1([F:2])[CH2:4][N:3]=C=[C:1](C)F
bonds: broken C1-F2; formed F2-C5, N3-C4
barrier: 3.74 ± 0.04 eV
reaction energy: 0.16 ± 0.04 eV

reactant: CC1(C)N[C:5]1=[CH2:4].F[C:2](F)(C#[N:3])[CH3:1]
product: CC1(C)N[C:5]1([CH3:1])[CH2:4][N:3]=C=[C:2](F)F
bonds: broken C1-C2; formed C1-C5, N3-C4
barrier: 4.59 ± 0.04 eV
reaction energy: 0.63 ± 0.04 eV

reactant: CCC(=[C:1]=NN)[O:2][CH2:3][OH:4]
product: CCC(/[CH:1]=N/N)=[O:2].[CH2:3]=[O:4]
bonds: broken O2-C3, O4-H5; formed C1-H5
barrier: 1.05 ± 0.03 eV
reaction energy: -0.64 ± 0.03 eV

reactant: CCC(=C=[N:1]N)[O:2][CH2:3][OH:4]
product: CCC(=C=[NH+:1]N)[O-:2].[CH2:3]=[O:4]
bonds: broken O2-C3, O4-H5; formed N1-H5
barrier: 1.21 ± 0.03 eV
reaction energy: 1.04 ± 0.03 eV

reactant: CC[C:1](=C=N[NH2:2])OC[OH:3]
product: CC[CH:1](C#[N+][NH-:2])OC[OH:3]
bonds: broken N2-H4, O3-H5; formed C1-H5, O3-H4
barrier: 2.01 ± 0.03 eV
reaction energy: 0.26 ± 0.03 eV

reactant: CCC(=C=NN)[O:1][CH2:2][OH:3]
product: CCC(=C=NN)[OH:1].[CH2:2]=[O:3]
bonds: broken O1-C2, O3-H4; formed O1-H4
barrier: 2.14 ± 0.03 eV
reaction energy: 0.71 ± 0.03 eV

reactant: CC[C@:1]1([SH:2])C(C)=C(O)[C@@H](C)[CH2:3]1
product: CC[C:1](/C(C)=C(/O)C(C)[CH3:3])=[S:2]
bonds: broken C1-C3, S2-H4; formed C3-H4
barrier: 3.23 ± 0.03 eV
reaction energy: 0.62 ± 0.03 eV

reactant: CC1=C(O)[C@@H](C)C[C@@:2]1([CH2:1]C)[SH:3]
product: CC1=C(O)C(C)C[C:2]1=[S:3].C[CH3:1]
bonds: broken C1-C2, S3-H4; formed C1-H4
barrier: 3.33 ± 0.10 eV
reaction energy: 0.32 ± 0.03 eV

reactant: B[CH2:1]C(N(C)O)=[O:2]
product: B/[CH:1]=C(/N(C)O)[OH:2]
bonds: broken C1-H3; formed O2-H3
barrier: 1.84 ± 0.02 eV
reaction energy: 0.34 ± 0.02 eV

reactant: BCC(=O)[N:1]([CH3:2])[OH:3]
product: BCC(=O)[N:1]=[CH2:2].[OH2:3]
bonds: broken N1-O3, C2-H4; formed O3-H4
barrier: 2.97 ± 0.02 eV
reaction energy: -0.61 ± 0.02 eV

reactant: CC(C)[C@@H:1]([F:2])[C@@H:3]1CCN=N1
product: CC(C)/[CH:1]=[C:3]1/CCN=N1.[FH:2]
bonds: broken C1-F2, C3-H4; formed F2-H4
barrier: 2.66 ± 0.03 eV
reaction energy: 0.50 ± 0.03 eV

reactant: C[CH:1](C)[C@H:2]([C@@H]1CCN=N1)[F:3]
product: C[C:1](C)=[CH:2]C1CCN=N1.[FH:3]
bonds: broken C1-H4, C2-F3; formed F3-H4
barrier: 2.70 ± 0.03 eV
reaction energy: 0.59 ± 0.03 eV

reactant: CC(C)[C@@H](F)[C@@H:1]1CCN=[N:2]1
product: CC(C)C(F)[C:1]1=[NH+:2][N-]CC1
bonds: broken C1-H3; formed N2-H3
barrier: 3.04 ± 0.03 eV
reaction energy: 0.98 ± 0.03 eV

reactant: CCOC(C)C([NH2:1])=[C:2](C)C
product: CCOC(C)C(=[NH:1])[CH:2](C)C
bonds: broken N1-H3; formed C2-H3
barrier: 3.18 ± 0.03 eV
reaction energy: -0.06 ± 0.03 eV

reactant: CCO[CH:1](C(N)=C(C)[CH3:3])[CH3:2]
product: CCO/[CH:1]=C(/N)C(C)=[CH2:3].[CH4:2]
bonds: broken C1-C2, C3-H4; formed C2-H4
barrier: 3.72 ± 0.03 eV
reaction energy: 1.02 ± 0.03 eV

reactant: CC[O:1][CH:2](C)[C:3](=C(C)C)[NH2:4]
product: CC(C)=[C:3]=[NH:4].CC[OH+:1][CH-:2]C
bonds: broken C2-C3, N4-H5; formed O1-H5
barrier: 4.64 ± 0.03 eV
reaction energy: 5.09 ± 0.03 eV

reactant: C[NH:1][CH2:2]C[C:3](C)=[O:4]
product: C/[N:1]=[CH:2]/C[CH:3](C)[OH:4]
bonds: broken N1-H5, C2-H6; formed C3-H6, O4-H5
barrier: 2.55 ± 0.02 eV
reaction energy: 0.18 ± 0.02 eV

reactant: CNCCC([CH3:1])=[O:2]
product: CNCCC(=[CH2:1])[OH:2]
bonds: broken C1-H3; formed O2-H3
barrier: 3.08 ± 0.02 eV
reaction energy: 0.57 ± 0.02 eV

reactant: CNC[CH2:1]C(C)=[O:2]
product: CNC/[CH:1]=C(/C)[OH:2]
bonds: broken C1-H3; formed O2-H3
barrier: 3.11 ± 0.02 eV
reaction energy: 0.26 ± 0.02 eV

reactant: C[C:3](=O)[CH2:2]CN[CH3:1]
product: C[C:3](=O)[CH2:1]NC[CH3:2]
bonds: broken C1-H4, C2-C3; formed C1-C3, C2-H4
barrier: 4.44 ± 0.02 eV
reaction energy: -0.01 ± 0.02 eV

reactant: CC(O)O[N:2]=[CH2:1].S1C(=[S:3])[NH:4]1
product: CC(O)O[N:2]([CH3:1])[S:3]C1=[N:4]S1
bonds: broken N4-H5; formed C1-H5, N2-S3
barrier: 1.41 ± 0.03 eV
reaction energy: -0.04 ± 0.03 eV

reactant: CN[C@@H](C)[C@:1](N)([CH3:2])[F:3]
product: CNC(C)[C:1](N)=[CH2:2].[FH:3]
bonds: broken C1-F3, C2-H4; formed F3-H4
barrier: 1.61 ± 0.03 eV
reaction energy: 0.95 ± 0.02 eV

reactant: CN[C@@H:1](C)[C@@:2](C)(N)[F:3]
product: CN/[C:1](C)=[C:2](/C)N.[FH:3]
bonds: broken C1-H4, C2-F3; formed F3-H4
barrier: 1.81 ± 0.02 eV
reaction energy: 0.82 ± 0.03 eV

reactant: CN[C@@H](C)[C@@:1](C)([NH2:2])[F:3]
product: CNC(C)[C:1](C)=[NH:2].[FH:3]
bonds: broken C1-F3, N2-H4; formed F3-H4
barrier: 1.99 ± 0.02 eV
reaction energy: 0.77 ± 0.02 eV

reactant: CN[C@@H:1](C)[C@:2](C)(F)[NH2:3]
product: CN[CH2:1]C.C[C:2](F)=[NH:3]
bonds: broken C1-C2, N3-H4; formed C1-H4
barrier: 4.62 ± 0.02 eV
reaction energy: 0.91 ± 0.02 eV

reactant: C[NH:1][C@@H:2](C)[C@:3](C)(F)[NH2:4]
product: C[NH:1][C@:3](C)(F)[C@@H:2](C)[NH2:4]
bonds: broken N1-C2, C3-N4; formed N1-C3, C2-N4
barrier: 5.13 ± 0.02 eV
reaction energy: 0.09 ± 0.02 eV

reactant: CN[C@@H:1](C)[C@@:2](N)(F)[CH3:3]
product: CN[C:1](C)([CH:2](N)F)[CH3:3]
bonds: broken C1-H4, C2-C3; formed C1-C3, C2-H4
barrier: 5.72 ± 0.02 eV
reaction energy: 0.19 ± 0.02 eV

reactant: CCCC[C:1](=O)[C:2]1=[N:3][NH:4]1
product: CCCC[C:1](=O)[N:3]=[C:2]=[NH:4]
bonds: broken C1-C2, N3-N4; formed C1-N3
barrier: 0.96 ± 0.09 eV
reaction energy: -2.65 ± 0.03 eV

reactant: CCC[CH2:1]C(=O)C1=[N:2][NH:3]1
product: CCC[CH:1]1C(=O)C(=[NH:3])[NH:2]1
bonds: broken C1-H4, N2-N3; formed C1-N2, N2-H4
barrier: 1.42 ± 0.09 eV
reaction energy: -1.97 ± 0.03 eV

reactant: CCCCC(=O)[C:1]1=N[NH:2]1
product: CCCCC(=O)[CH:1]1N=[N:2]1
bonds: broken N2-H3; formed C1-H3
barrier: 3.72 ± 0.09 eV
reaction energy: -0.98 ± 0.03 eV

reactant: C=C1OCC1/C(C=[O:1])=C/[PH2:2]
product: C=C1OCC1/C(C=[PH:2])=C/[OH:1]
bonds: broken P2-H3; formed O1-H3
barrier: 0.95 ± 0.03 eV
reaction energy: 0.14 ± 0.03 eV

reactant: C=C1OCC1/C(C=[O:1])=[CH:2]/[PH2:3]
product: C=C1OCC1C1=C[O:1][PH:3][CH2:2]1
bonds: broken P3-H4; formed O1-P3, C2-H4
barrier: 1.80 ± 0.03 eV
reaction energy: -0.83 ± 0.03 eV

reactant: O=C/[C:3](=C\[PH2:4])C1CO[C:2]1=[CH2:1]
product: O=C[C@:3]1(C=[PH:4])[C@@H]2CO[C@@:2]21[CH3:1]
bonds: broken P4-H5; formed C1-H5, C2-C3
barrier: 2.19 ± 0.03 eV
reaction energy: 0.59 ± 0.03 eV

reactant: C=[C:1]1[O:2][CH2:3][CH:4]1/C(C=O)=C/P
product: C=[C:1]=[O:2].O=C/C(=C\P)[CH:4]=[CH2:3]
bonds: broken C1-C4, O2-C3
barrier: 2.57 ± 0.03 eV
reaction energy: 0.24 ± 0.03 eV

reactant: O=C/C([CH:3]1CO[C:2]1=[CH2:1])=[CH:4]\P
product: O=C/C(=[CH:3]\CO[C:2]#[CH:1])[CH2:4]P
bonds: broken C1-H5, C2-C3; formed C4-H5
barrier: 3.09 ± 0.03 eV
reaction energy: 1.19 ± 0.03 eV

reactant: O=C/C([CH:3]1CO[C:2]1=[CH2:1])=[CH:4]\P
product: O=C/C(=[CH:3]/CO[C:2]#[CH:1])[CH2:4]P
bonds: broken C1-H5, C2-C3; formed C4-H5
barrier: 3.55 ± 0.03 eV
reaction energy: 1.08 ± 0.03 eV